Computed reactions, easiest found (gas phase, electronic energies; relative to separate molecules; products apart, ions in contact)

# CC12[BH2-][S+]1S2.O=C1OC=C2CN12
1. CC1(BOC2OC=C3CN32)SS1; energy change -42.5 ± 0.8 kcal/mol, activation energy 8.1 ± 0.8 kcal/mol


# C/C=C(\N)OC.SC(Cl)CCl
1. CC[C@@](N)(OC)S[C@H](Cl)CCl; energy change -19.6 ± 0.8 kcal/mol, activation energy 7.9 ± 0.8 kcal/mol  (addition)
2. CCC(=N)OC.SC(Cl)CCl; energy change -12.7 ± 0.8 kcal/mol, activation energy 38.6 ± 0.8 kcal/mol
3. CO[C@@H](N)[C@H](C)S[C@@H](Cl)CCl; energy change -19.9 ± 0.8 kcal/mol, activation energy 56.2 ± 0.8 kcal/mol  (addition)
4. COC(=[NH2+])[C@@H](C)C[C@H](S)Cl.[Cl-]; energy change -23.8 ± 0.8 kcal/mol, activation energy 60.3 ± 0.8 kcal/mol  (substitution at carbon)


# C=COC(/C=C/F)OC
1. CO/C=C/C(F)CC=O; energy change -16.4 ± 0.6 kcal/mol, activation energy 29.4 ± 0.6 kcal/mol  ([3,3] sigmatropic shift)
2. CO[C@@H]1O[C@H]2C[C@@H](F)[C@@H]12; energy change 0.6 ± 0.6 kcal/mol, activation energy 51.1 ± 2.1 kcal/mol
3. C=CO/C=C/CF.C=O; energy change 13.9 ± 0.6 kcal/mol, activation energy 52.3 ± 0.7 kcal/mol  (loss of formaldehyde)
4. CC=O.COC=C=CF; energy change 22.1 ± 0.6 kcal/mol, activation energy 53.6 ± 0.7 kcal/mol  (loss of acetaldehyde)